Computed reactant, transition state and product (gas phase, no zero-point energy; machine-learned potential, ±0.03 eV)

C=CC(C)(Cl)CNC → C=C/C(C)=C\NC.Cl (loss of hydrogen chloride)

20
reactant, positions in Å
C -2.455 -0.440 -0.858
C -1.594 0.229 -0.097
C -0.260 0.795 -0.495
C -0.236 2.296 -0.241
Cl 0.057 0.541 -2.246
C 0.853 0.115 0.304
N 0.882 -1.317 0.117
C 1.908 -1.953 0.925
H -3.389 -0.794 -0.447
H -2.247 -0.638 -1.899
H -1.835 0.414 0.947
H 0.739 2.708 -0.498
H -0.997 2.789 -0.840
H -0.435 2.496 0.813
H 0.705 0.405 1.359
H 1.811 0.531 -0.013
H -0.027 -1.703 0.338
H 1.849 -1.701 1.992
H 1.830 -3.032 0.822
H 2.890 -1.651 0.563

20
transition state, 2.12 eV above the reactant
C -2.037 -0.778 -0.933
C -1.753 0.461 -0.484
C -0.535 0.854 0.166
C -0.441 2.260 0.634
Cl 0.899 1.497 -2.176
C 0.609 0.031 0.438
N 0.528 -1.401 0.389
C 1.855 -2.002 0.322
H -2.974 -0.957 -1.439
H -1.325 -1.582 -0.831
H -2.467 1.258 -0.638
H 0.594 2.586 0.675
H -1.012 2.929 -0.000
H -0.855 2.284 1.649
H 1.225 0.449 1.245
H 1.111 0.434 -0.547
H 0.037 -1.744 1.206
H 2.512 -1.682 1.140
H 1.760 -3.085 0.355
H 2.319 -1.724 -0.620

20
product, 0.26 eV relative to the reactant
C -2.062 -0.719 -0.779
C -1.730 0.333 -0.017
C -0.382 0.841 0.250
C -0.253 2.328 0.435
Cl 0.620 0.972 -3.098
C 0.704 0.045 0.385
N 0.767 -1.325 0.239
C 1.805 -2.023 0.977
H -3.097 -1.000 -0.906
H -1.327 -1.282 -1.339
H -2.533 0.900 0.442
H 0.766 2.606 0.696
H -0.528 2.867 -0.475
H -0.914 2.678 1.229
H 1.659 0.505 0.615
H 0.433 0.762 -1.839
H -0.137 -1.774 0.271
H 1.682 -1.957 2.061
H 1.806 -3.070 0.688
H 2.774 -1.603 0.713

Changing bonds at start, saddle and product (Å; atoms numbered as listed): C3–Cl5 1.80, 2.82, 3.50; C6–H16 1.09, 1.18, 2.35; Cl5–H16 2.84, 1.96, 1.29


CC[C@H](CN)[C@H](S)CC → C=C(CC)C(S)CC.N (loss of ammonia)

26
reactant, positions in Å
C -1.383 2.272 0.974
C -0.310 2.089 -0.093
C -0.432 0.769 -0.849
S 0.789 0.700 -2.219
C -0.355 -0.478 0.051
C 0.810 -0.516 1.047
C 2.207 -0.697 0.461
C -0.467 -1.761 -0.768
N -0.686 -2.914 0.105
H -2.379 2.151 0.548
H -1.325 3.270 1.407
H -1.278 1.552 1.784
H -0.381 2.901 -0.818
H 0.686 2.164 0.347
H -1.411 0.738 -1.331
H 0.283 1.740 -2.891
H -1.266 -0.443 0.656
H 0.604 -1.330 1.747
H 0.790 0.392 1.651
H 2.500 0.152 -0.152
H 2.273 -1.588 -0.163
H 2.937 -0.802 1.263
H 0.406 -1.871 -1.418
H -1.332 -1.673 -1.426
H -0.940 -3.720 -0.449
H 0.171 -3.163 0.582

26
transition state, 2.97 eV above the reactant
C -1.459 2.034 1.001
C -0.443 1.983 -0.134
C -0.397 0.626 -0.828
S 0.731 0.744 -2.335
C -0.022 -0.519 0.068
C 1.202 -0.364 0.953
C 2.563 -0.242 0.255
C -0.161 -1.863 -0.577
N -1.370 -2.447 0.206
H -2.453 1.760 0.641
H -1.519 3.038 1.420
H -1.195 1.339 1.795
H -0.686 2.745 -0.876
H 0.553 2.227 0.237
H -1.378 0.429 -1.271
H -0.045 1.551 -3.071
H -1.367 -1.424 0.726
H 1.244 -1.225 1.630
H 1.069 0.501 1.609
H 2.627 0.671 -0.332
H 2.729 -1.079 -0.429
H 3.377 -0.240 0.981
H 0.673 -2.550 -0.436
H -0.439 -1.846 -1.630
H -2.181 -2.680 -0.363
H -1.138 -3.234 0.807

26
product, 0.44 eV relative to the reactant
C -0.998 2.294 0.756
C -0.024 2.229 -0.415
C -0.027 0.857 -1.080
S 1.014 0.839 -2.592
C 0.425 -0.265 -0.169
C 1.601 -0.064 0.753
C 2.959 0.062 0.064
C -0.251 -1.418 -0.173
N -2.904 -3.819 0.734
H -2.016 2.097 0.422
H -0.981 3.277 1.223
H -0.753 1.553 1.516
H -0.301 2.977 -1.160
H 0.988 2.476 -0.093
H -1.043 0.625 -1.403
H 0.475 1.931 -3.149
H -3.416 -3.297 1.431
H 1.626 -0.914 1.437
H 1.434 0.823 1.370
H 3.010 0.944 -0.570
H 3.153 -0.807 -0.563
H 3.751 0.131 0.809
H 0.028 -2.237 0.474
H -1.106 -1.577 -0.816
H -3.579 -4.132 0.050
H -2.553 -4.650 1.193

Bond lengths, start to saddle to product (Å; atoms in order): C5–H17 1.09, 1.75, 5.15; C8–N9 1.46, 1.55, 3.69; N9–H17 2.60, 1.15, 1.01


C=N[C@]1(O)NCO[C@@H]1O → C=NC(=O)C(O)OCN

17
reactant, positions in Å
C 2.190 -0.413 -1.311
N 1.006 -0.702 -0.960
C 0.337 0.175 -0.016
O 1.029 1.353 0.287
N 0.051 -0.572 1.194
C -1.337 -0.242 1.568
O -1.769 0.749 0.655
C -1.066 0.548 -0.533
O -1.632 -0.499 -1.267
H 2.687 -1.066 -2.018
H 2.712 0.463 -0.935
H 1.367 1.234 1.178
H 0.136 -1.557 0.986
H -1.394 0.193 2.562
H -1.965 -1.133 1.511
H -1.086 1.485 -1.084
H -0.904 -1.054 -1.572

17
transition state, 1.55 eV above the reactant
C 2.106 -0.486 -1.465
N 0.943 -0.743 -1.022
C 0.399 0.279 -0.129
O 1.169 1.303 0.258
N 0.163 -0.332 1.273
C -1.281 -0.203 1.552
O -1.700 0.828 0.707
C -1.053 0.623 -0.531
O -1.671 -0.413 -1.231
H 2.566 -1.188 -2.150
H 2.631 0.419 -1.162
H 0.873 0.645 1.414
H 0.536 -1.266 1.396
H -1.462 0.093 2.580
H -1.780 -1.144 1.319
H -1.105 1.567 -1.067
H -0.973 -1.023 -1.501

17
product, 0.28 eV relative to the reactant
C 2.209 -0.290 -1.803
N 1.074 -0.482 -1.264
C 0.530 0.672 -0.588
O 1.190 1.586 -0.177
N 0.105 -0.650 1.659
C -1.288 -0.268 1.625
O -1.467 0.855 0.788
C -1.006 0.669 -0.524
O -1.543 -0.462 -1.128
H 2.688 -1.113 -2.322
H 2.714 0.674 -1.748
H 0.649 -0.042 2.255
H 0.225 -1.606 1.956
H -1.696 0.053 2.582
H -1.861 -1.115 1.248
H -1.349 1.560 -1.050
H -0.813 -1.080 -1.267

Changing bonds at start, saddle and product (Å; atoms numbered as listed): C3–N5 1.45, 1.55, 2.64; O4–H12 0.96, 1.36, 2.98; N5–H12 2.23, 1.22, 1.01